Computed reactant, transition state and product (gas phase, no zero-point energy; machine-learned potential, ±2 kJ/mol)

C=CSNC(C)OC → CC=S.COC(C)=N

19
reactant, positions in Å
C 2.593 -2.043 -1.025
C 2.275 -0.968 -0.302
S 1.581 0.477 -1.030
N 0.434 1.022 0.061
C -0.777 0.243 0.286
C -0.691 -0.674 1.485
O -1.866 1.098 0.517
C -2.198 1.891 -0.608
H 2.345 -2.104 -2.076
H 3.120 -2.875 -0.580
H 2.511 -0.905 0.754
H 0.819 1.422 0.905
H -0.934 -0.329 -0.635
H 0.101 -1.407 1.342
H -0.480 -0.090 2.381
H -1.635 -1.193 1.626
H -1.398 2.589 -0.850
H -3.100 2.437 -0.348
H -2.396 1.260 -1.479

19
transition state, 160 kJ/mol above the reactant
C 0.997 -1.532 -0.822
C 2.148 -0.731 -0.681
S 1.877 0.905 -0.938
N 0.602 1.122 0.522
C -0.406 0.214 0.575
C -0.782 -0.355 1.920
O -1.528 0.436 -0.188
C -1.425 1.364 -1.263
H 0.385 -1.375 -1.705
H 1.029 -2.562 -0.478
H 2.934 -1.035 0.001
H 1.200 1.023 1.333
H 0.162 -0.920 0.006
H 0.091 -0.797 2.399
H -1.187 0.427 2.561
H -1.541 -1.122 1.788
H -0.953 2.288 -0.933
H -2.446 1.556 -1.579
H -0.851 0.949 -2.090

19
product, -41 kJ/mol relative to the reactant
C 0.814 -1.478 -1.506
C 1.754 -0.337 -1.702
S 2.351 0.147 -3.123
N 0.649 0.857 1.422
C -0.498 0.325 1.295
C -1.085 -0.822 2.059
O -1.367 0.764 0.368
C -0.942 1.892 -0.398
H 0.617 -1.993 -2.441
H 1.229 -2.177 -0.776
H 2.024 0.200 -0.795
H 1.157 0.404 2.172
H -0.125 -1.105 -1.090
H -0.423 -1.133 2.862
H -2.051 -0.537 2.472
H -1.250 -1.661 1.384
H -0.697 2.723 0.257
H -1.784 2.137 -1.037
H -0.068 1.646 -0.996

Changing bonds at start, saddle and product (Å; atoms numbered as listed): S3–N4 1.67, 1.95, 4.90; C5–H13 1.10, 1.39, 2.81; C1–H13 3.94, 1.33, 1.09